Calculated reactions, lowest barriers found (gas phase, electronic energies; products apart; closed-shell steps only; ±3 kJ/mol)

C/C=C(\Cl)C(C)(C)CC
→ C=C.CCC(Cl)=C(C)C: reaction energy 111 kJ/mol, barrier 248 kJ/mol
→ CCC1(Cl)CCC1(C)C: reaction energy 7 kJ/mol, barrier 439 kJ/mol
→ C[C@@H]1CCC(C)(C)[C@H]1Cl: reaction energy -67 kJ/mol, barrier 456 kJ/mol